Calculated reactions and barriers (gas phase, no zero-point energy; reactants and products apart; from a machine-learned potential, ±0.8 kcal/mol)

CC(=O)CC[S:1](=O)(Cl)=[O:2].[FH:3] → CC(=O)CC[S:1](=O)(Cl)([OH:2])[F:3] (addition): broken F3–H4; formed S1–F3, O2–H4; activation energy 35.5 kcal/mol, reaction energy 31.3 kcal/mol

C[C:2](C)([O+:1]=S(=O)(Cl)CC(N)=O)[CH3:3] → C[CH:2](C)[CH2:3][O+:1]=S(=O)(Cl)CC(N)=O (rearrangement): broken O1–C2, C3–H4; formed O1–C3, C2–H4; activation energy 25.5 kcal/mol, reaction energy 8.1 kcal/mol

CP(C)C[S:1](=O)(=O)[Cl:2].O[CH:4]=[CH2:3] → CP(C)C[S:1](=O)(=O)[CH2:3][CH:4](O)[Cl:2] (two become one): broken S1–Cl2; formed S1–C3, Cl2–C4; activation energy 43.0 kcal/mol, reaction energy -23.6 kcal/mol

C(=[CH2:4])[OH:5].CP(C)[CH2:1][S:2](=O)(=O)[Cl:3] → C([CH3:4])=[O:5].CP(C)[CH:1]=[S:2](=O)=O.[ClH:3] (loss of hydrogen chloride): broken C1–H6, S2–Cl3, O5–H7; formed Cl3–H7, H6–C4; activation energy 45.9 kcal/mol, reaction energy 25.1 kcal/mol

CP(C)[CH2:1]S(=O)(Cl)=[O:2].O[CH:4]=[CH2:3] → CP(C)[CH:1]=S(=O)(Cl)[O:2][CH2:3][CH2:4]O (addition): broken C1–H5; formed O2–C3, H5–C4; activation energy 68.4 kcal/mol, reaction energy 27.2 kcal/mol

O=[S:2](=O)([CH2:1]CCl)[Cl:3].O[NH2:4] → O=[S:2]([O-])(=[CH:1]CCl)[NH2+:4]O.[ClH:3] (exchange): broken C1–H5, S2–Cl3; formed S2–N4, Cl3–H5; activation energy 33.5 kcal/mol, reaction energy 23.3 kcal/mol

N[OH:3].O=[S:1](=O)(CCCl)[Cl:2] → N[O:3][S:1](=O)(=O)CCCl.[ClH:2] (exchange): broken S1–Cl2, O3–H4; formed S1–O3, Cl2–H4; activation energy 34.8 kcal/mol, reaction energy -7.9 kcal/mol

O=[S:1](Cl)(CCCl)=[O:2].O[NH2:3] → O=[S:1](Cl)(CCCl)([OH:2])[NH:3]O (addition): broken N3–H4; formed S1–N3, O2–H4; activation energy 47.3 kcal/mol, reaction energy 36.9 kcal/mol

O=S(=O)(Cl)CNC([CH3:1])=[O:2].O[CH:4]=[CH2:3] → O=S(=O)(Cl)CNC(=[CH2:1])[O:2][CH:4](O)[CH3:3] (addition): broken C1–H5; formed O2–C4, H5–C3; activation energy 42.6 kcal/mol, reaction energy 4.8 kcal/mol

CC(=O)[NH:1]CS(=O)(=O)Cl.O[CH:3]=[CH2:2] → CC(=O)[N:1](CS(=O)(=O)Cl)[CH:3](O)[CH3:2] (addition): broken N1–H4; formed N1–C3, H4–C2; activation energy 50.1 kcal/mol, reaction energy -22.6 kcal/mol

C=C[OH:3].CC(=O)NC[S:1](=O)(Cl)=[O:2] → C=C[O:3][S:1](=O)(Cl)(CNC(C)=O)[OH:2] (addition): broken O3–H4; formed S1–O3, O2–H4; activation energy 50.8 kcal/mol, reaction energy 35.8 kcal/mol

CC(=O)N[CH2:1]S(=O)(Cl)=[O:2].O[CH:4]=[CH2:3] → CC(=O)N[CH:1]=S(=O)(Cl)[O:2][CH2:3][CH2:4]O (addition): broken C1–H5; formed O2–C3, H5–C4; activation energy 63.8 kcal/mol, reaction energy 34.7 kcal/mol

CC(=O)[NH:1]CS(=O)(=O)Cl.O[CH:3]=[CH2:2] → CC(=O)[N:1](CS(=O)(=O)Cl)[CH2:2][CH2:3]O (addition): broken N1–H4; formed N1–C2, H4–C3; activation energy 72.7 kcal/mol, reaction energy -15.4 kcal/mol

C=C[CH:4]=[CH2:3].O=S(Cl)([CH2:1]F)=[O:2] → C=C[CH:4]([O:2]S(=O)(Cl)=[CH:1]F)[CH3:3] (addition): broken C1–H5; formed O2–C4, H5–C3; activation energy 54.5 kcal/mol, reaction energy 35.9 kcal/mol

C(C=[CH2:4])=[CH2:3].O=[S:1](Cl)(CF)=[O:2] → O=[S:1]1(Cl)(CF)[O:2][CH2:4]C=C[CH2:3]1 ([4+2] cycloaddition): formed S1–C3, O2–C4; activation energy 59.8 kcal/mol, reaction energy 15.3 kcal/mol

C=C[CH:4]=[CH2:3].O=S(Cl)([CH2:1]F)=[O:2] → C=C[CH2:4][CH2:3][O:2]S(=O)(Cl)=[CH:1]F (addition): broken C1–H5; formed O2–C3, H5–C4; activation energy 63.7 kcal/mol, reaction energy 37.8 kcal/mol